Calculated reaction path (gas phase, electronic energies; ±2 kJ/mol)

CO/C(O)=C(/N)C(O)[SiH3] → CO.NC(=C=O)C(O)[SiH3] (loss of methanol)

20
reactant, positions in Å
C -2.64 0.51 -0.04
O -1.66 0.44 -1.08
C -0.49 1.06 -0.75
O -0.54 2.44 -0.76
C 0.62 0.43 -0.37
N 1.78 1.12 0.00
C 0.68 -1.06 -0.20
O 1.72 -1.63 -1.01
Si 1.06 -1.57 1.58
H -2.31 -0.06 0.82
H -2.82 1.54 0.26
H -3.55 0.08 -0.45
H -1.10 2.70 -1.50
H 2.61 0.66 -0.35
H 1.76 2.09 -0.27
H -0.29 -1.47 -0.48
H 1.48 -1.50 -1.93
H 0.12 -0.88 2.48
H 0.85 -3.03 1.70
H 2.45 -1.25 1.94

20
transition state, 192 kJ/mol above the reactant
C -2.49 0.40 -0.09
O -1.65 0.63 -1.25
C -0.30 1.24 -0.91
O -0.53 2.45 -1.26
C 0.68 0.52 -0.36
N 1.85 1.18 0.11
C 0.64 -0.95 -0.14
O 1.68 -1.61 -0.89
Si 0.94 -1.43 1.67
H -2.16 -0.52 0.39
H -2.40 1.24 0.59
H -3.51 0.29 -0.45
H -1.68 1.73 -1.55
H 2.68 0.76 -0.29
H 1.83 2.16 -0.12
H -0.33 -1.35 -0.45
H 1.54 -1.41 -1.82
H 0.01 -0.65 2.51
H 0.62 -2.87 1.84
H 2.33 -1.19 2.07

20
product, 70 kJ/mol relative to the reactant
C -2.73 -0.03 0.08
O -2.37 -0.15 -1.29
C 0.24 1.58 -1.12
O -0.52 2.24 -1.73
C 1.02 0.85 -0.35
N 2.04 1.42 0.47
C 0.87 -0.64 -0.33
O 1.97 -1.30 -0.99
Si 0.90 -1.29 1.45
H -2.65 -1.02 0.51
H -2.07 0.65 0.62
H -3.76 0.32 0.19
H -2.42 0.73 -1.68
H 2.94 1.40 0.03
H 1.83 2.37 0.75
H -0.07 -0.92 -0.81
H 1.87 -1.17 -1.94
H 0.06 -0.42 2.29
H 0.32 -2.65 1.45
H 2.27 -1.35 1.97

Changing bonds at start, saddle and product (Å; atoms numbered as listed): O2–C3 1.36, 1.52, 3.13; O4–H13 0.96, 1.39, 2.43; O2–H13 2.36, 1.14, 0.96


[O-]NCF → C1NO1.[F-] (loss of fluoride)

7
reactant, positions in Å
C 0.38 0.01 -0.38
N -0.67 -0.52 0.44
O -0.15 -0.31 1.76
F 0.04 -0.05 -1.76
H 1.27 -0.60 -0.23
H 0.61 1.06 -0.17
H -1.45 0.12 0.34

7
transition state, 52 kJ/mol above the reactant
C 0.37 0.03 -0.08
N -0.85 -0.47 0.38
O -0.11 -0.12 1.61
F 0.21 0.06 -1.91
H 1.18 -0.67 -0.13
H 0.55 1.09 -0.10
H -1.54 0.27 0.26

7
product, -45 kJ/mol relative to the reactant
C 0.71 -0.31 0.07
N -0.67 -0.60 0.24
O 0.22 -0.04 1.35
F -1.63 1.42 -0.93
H 1.40 -1.15 -0.01
H 0.96 0.57 -0.53
H -1.17 0.28 -0.16

Changing bonds at start, saddle and product (Å; atoms numbered as listed): C1–F4 1.42, 1.84, 3.07; C1–O3 2.23, 1.77, 1.40


O[C@@H]1SC=C2CC[C@H]21 → O=CC1CC/C1=C/S

16
reactant, positions in Å
O -0.18 2.49 1.23
C -0.43 1.47 0.31
S -2.22 0.93 0.35
C -1.79 -0.67 -0.28
C -0.50 -0.94 -0.07
C 0.69 -1.67 -0.64
C 1.47 -0.33 -0.45
C 0.33 0.17 0.50
H -0.38 2.15 2.11
H -0.25 1.90 -0.67
H -2.51 -1.24 -0.84
H 0.61 -2.08 -1.64
H 1.07 -2.44 0.04
H 1.48 0.26 -1.37
H 2.47 -0.38 -0.04
H 0.59 0.02 1.56

16
transition state, 190 kJ/mol above the reactant
O -0.49 2.19 1.54
C 0.18 1.73 0.54
S -2.55 0.86 0.17
C -1.80 -0.68 -0.06
C -0.47 -0.81 0.10
C 0.61 -1.65 -0.55
C 1.37 -0.30 -0.77
C 0.49 0.30 0.36
H -1.35 1.61 1.56
H 0.83 2.46 0.06
H -2.38 -1.48 -0.49
H 0.31 -2.20 -1.44
H 1.14 -2.31 0.13
H 1.10 0.13 -1.73
H 2.44 -0.30 -0.63
H 1.00 0.09 1.32

16
product, -2 kJ/mol relative to the reactant
O -0.31 2.65 0.60
C 0.24 1.77 -0.03
S -2.79 0.17 1.22
C -1.75 -0.80 0.19
C -0.45 -0.61 -0.03
C 0.60 -1.31 -0.85
C 1.66 -0.37 -0.21
C 0.54 0.41 0.52
H -1.92 1.15 1.47
H 0.50 1.92 -1.10
H -2.27 -1.62 -0.29
H 0.49 -1.18 -1.93
H 0.73 -2.38 -0.64
H 2.24 0.22 -0.91
H 2.34 -0.87 0.48
H 0.59 0.47 1.61

Changing bonds at start, saddle and product (Å; atoms numbered as listed): O1–H9 0.96, 1.04, 2.37; C2–S3 1.87, 2.89, 3.65; S3–H9 2.83, 1.98, 1.34